Isomers, calculated energies in eV (gas phase, electronic energies; best shapes found; machine-learned potential)

C=C1BNC=C1C1=NC1  0.00
C=C1[N-]CC2=C1C=[NH+]B2  0.36 ± 0.09
C=C1BNC/C1=C1C=N\1  0.89 ± 0.03
C=C1BN=C/C1=C1/CN1  1.18 ± 0.03